Isomers, calculated energies in kcal/mol (gas phase, no zero-point energy; best shapes found; from a machine-learned potential, ±0.6 kcal/mol)

C=NC1=CCOC(C)O1  0.0
C=N/C=C1\COC(C)O1  4.2
CC1(O)CN=C=CCO1  22.3
CN=C=C=COC(C)O  29.5
C=NC#CCOC(C)O  36.7

---

CO[C@]1(C)ONC[C@H]1Br  0.0
CONCC(Br)C(C)=O  3.5
C=C(OC)C(Br)CNO  16.7